Dissociation, calculated barrier (gas phase, no zero-point energy; closed-shell steps only; machine-learned potential)

(barrier; kJ/mol)
NS/C(Br)=C1\C(=S)CN1SN>>N/[S+]=C(\Br)C1=NCC1=S.N[S-]  179 ± 10
C=NNOCC(=C)C>>C=C(C)C[O-].C=[N+]=N  212 ± 9
C=CC1=C([O-])OC(=O)C1OC>>C=CC1=CC(=O)OC1=O.C[O-]  143 ± 2
C#C[C@@H](S)[C@](C)(O)N=S>>C#CC=[SH+].C/C(O)=N\[S-]  121 ± 9